Computed reactant, transition state and product (electronic energies, gas phase; machine-learned potential, ±0.5 kcal/mol)

O=C1N=CCO1 → Oc1ncco1 ([1,5] hydrogen shift)

Reactant (Å):
C -0.130 0.395 0.834
O -1.063 0.548 -0.217
O -1.145 -0.121 -2.367
C -0.571 -0.086 -1.329
N 0.707 -0.679 -1.039
C 0.951 -0.406 0.181
H -0.591 -0.128 1.672
H 0.221 1.372 1.170
H 1.857 -0.729 0.677

Transition state (Å), 106.0 kcal/mol above it:
C -0.083 0.443 0.772
O -0.628 1.148 -0.323
O -1.322 -0.644 -1.280
C -0.348 0.160 -1.227
N 0.933 -0.354 -1.093
C 1.071 -0.201 0.206
H -1.164 -0.700 0.057
H -0.118 0.948 1.724
H 1.898 -0.632 0.747

Product (Å), at 5.6 kcal/mol:
C 0.379 0.722 0.919
O -0.803 0.515 0.231
O -1.420 -0.782 -1.539
C -0.462 -0.387 -0.709
N 0.759 -0.777 -0.709
C 1.317 -0.057 0.351
H -2.233 -0.325 -1.309
H 0.349 1.422 1.729
H 2.352 -0.163 0.618

Changing bonds at start, saddle and product (Å; atoms numbered as listed): C1–H7 1.09, 1.73, 3.59; O3–H7 4.08, 1.35, 0.96